Calculated reaction energies (gas phase, no zero-point energy; products apart; closed-shell steps only; from a machine-learned potential, ±0.6 kcal/mol)

product, reaction energy (kcal/mol)

C[C@@H]1CCC[C@H](C)[C@H]1O
CC1=CC(C)CCC1.O	12  (loss of water)
CCCCCC(C)C=O	14

* * *

C[Si@@]1(N)C[C@H]2S[C@]21S
C[Si@@]1(N)C[C@H]([C]S)S1	22
C[Si@@]1(N)C[C@@H](S)C1=S	3
C=CS/C(S)=[Si](\C)N	27
C[Si@@]1(N)C[C@H](S)C1=S	3
C[Si]1(N)CSC=C1S	-19